Computed reactions, easiest found (gas phase, no zero-point energy; closed-shell steps only; ±0.02 eV)

From CN1NSCCP1O
1. CCSNN(C)P=O; ΔE -0.10 eV; barrier 2.62 eV
2. C=NP(O)CCSN; ΔE -0.30 eV; barrier 3.19 eV
3. C=CP(O)N(C)NS; ΔE 0.99 eV; barrier 3.40 eV